Substituent effects on [R]CC(=O)ON=C ([1,3] hydrogen shift), computed (electronic energies, gas phase; closed-shell steps only; lowest routes found; from a machine-learned potential)

R = cyano: C=NOC(=O)CC#N → C=NO/C(O)=C\C#N

| R | barrier (eV) | reaction energy (eV) |
|---|---|---|
| cyano | 2.80 ± 0.02 | 0.55 ± 0.02 |
| methoxycarbonyl | 2.80 ± 0.03 | 0.64 ± 0.03 |
| acetyl | 2.86 ± 0.03 | 0.66 ± 0.03 |
| propynyl | 2.93 ± 0.03 | 0.66 ± 0.03 |
| trifluoromethyl | 2.96 ± 0.03 | 0.85 ± 0.03 |
| 2-thienyl | 2.99 ± 0.03 | 0.68 ± 0.03 |
| 4-chlorophenyl | 3.01 ± 0.04 | 0.77 ± 0.04 |
| chloro | 3.02 ± 0.02 | 0.86 ± 0.02 |
| bromo | 3.03 ± 0.02 | 0.90 ± 0.02 |
| trifluoromethoxy | 3.03 ± 0.03 | 0.91 ± 0.03 |
| isopropenyl | 3.03 ± 0.03 | 0.79 ± 0.03 |
| difluoromethyl | 3.08 ± 0.03 | 0.87 ± 0.03 |
| chloromethyl | 3.16 ± 0.02 | 0.89 ± 0.02 |
| phenoxy | 3.17 ± 0.04 | 0.96 ± 0.04 |
| H | 3.19 ± 0.02 | 0.95 ± 0.02 |
| fluoro | 3.19 ± 0.02 | 1.04 ± 0.02 |
| methoxymethyl | 3.19 ± 0.03 | 0.97 ± 0.03 |
| tert-butyl | 3.20 ± 0.03 | 1.07 ± 0.03 |
| oxiranyl | 3.21 ± 0.03 | 0.86 ± 0.03 |
| 2-hydroxyethyl | 3.21 ± 0.03 | 0.88 ± 0.03 |
| ethyl | 3.22 ± 0.02 | 0.97 ± 0.02 |
| propargyl | 3.22 ± 0.03 | 0.98 ± 0.03 |
| acetoxy | 3.22 ± 0.03 | 1.06 ± 0.03 |
| hydroxy | 3.29 ± 0.02 | 1.00 ± 0.02 |